Isomers by computed energy, kJ/mol (gas phase, electronic energies; best shapes found)

isomer,energy
c1cc(C2=NOCC2)ccn1,0
C/C=C(\N=O)c1ccncc1,108 ± 3
C=CC(N=O)c1ccncc1,136 ± 3

isomer,energy
CC1=CCC(Cl)O1,0
CC(=O)[C@H]1C[C@@H]1Cl,32 ± 2
C=C=CCC(O)Cl,113 ± 2

isomer,energy
CC(=O)Nc1ccncc1,0
C/C(O)=N\c1ccncc1,43 ± 3
CC(=O)/N=C1\C=CN=CC1,143 ± 3
C=C([O-])NC1=CC=[N+]=CC1,270 ± 3

isomer,energy
O/C=C1/C=CCC1,0
OCC1=CCC=C1,12 ± 1
C=C1C=C(CO)C1,127 ± 1
C=C1C=CC1CO,132 ± 1
OCC1=C[C@H]2C[C@@H]12,207 ± 1

isomer,energy
O/C=C\C=C1\C=CC=[S+]1,0
O=CC/C=C1/C=CC=[S+]1,53 ± 3
O=C/C=C\c1ccc[sH+]1,133 ± 3
O[C]C/C=C1/C=CC=[S+]1,254 ± 3

isomer,energy
FC1(F)N=C2SCC2O1,0
FC1(F)N=C2SC2CO1,54 ± 3
FC(F)=NC(=S)C1CO1,89 ± 3
FC(F)=N/C(S)=C1/CO1,160 ± 3
FC(F)/N=C1/SC12CO2,161 ± 3

isomer,energy
C=CC#CC(F)/C=C/C,0
CC=C=C=C(F)/C=C/C,4 ± 3
C=CC1C(F)=C1/C=C/C,75 ± 3
C[C@H]1C#CC(F)=C[C@H]1C,80 ± 3
C[C@H]1C#CC(F)=C[C@@H]1C,80 ± 3

isomer,energy
C=C/C(F)=C/C,0
C=C/C(F)=C\C,6 ± 2
CC1CC=C1F,46 ± 2
CC(F)C1=CC1,149 ± 2

isomer,energy
C/C=C(C=S)/C(C)=C/N,0
C=CC(=C/S)/C(C)=C/N,3 ± 3
C/C(C=N)=C1/CCC1S,19 ± 3
C/C(=C\N)C1=CCC1S,25 ± 3
C/C(=C\N)[C@]12CC[C@H]1S2,30 ± 3
C[C@H](C=N)C1=CC[C@@H]1S,51 ± 3
C/C(CN)=C1/C=CC1S,68 ± 3
CC(=C=CCC=S)CN,93 ± 3

isomer,energy
C=NC/C=P/Br,0
BrP1CN2CC21,45 ± 2
C=[N+]1[CH-]P(Br)C1,75 ± 2
BrCC1N2CP12,82 ± 2
BrCP1C2CN21,130 ± 2